[4+2] cycloaddition, calculated (electronic energies, gas phase; relative to separate molecules; ±0.8 kcal/mol)

(barrier, reaction energy; kcal/mol)
C/C=C/C=S.CC1SC1=C=O>>C[C@@H]1C=CSC(=O)[C@@]12S[C@@H]2C  8.1  -61.4
C=NC(=O)CN.OC1=NC1=S>>NCC1=NCSC2(N=C2O)O1  12.9  -23.9
C=C=NC#CC.CC1C=C1P>>C=C1N=C=C(C)[C@@]2(P)[C@H](C)[C@@H]12  13.1  -57.8
C#CC=S.CC(=N)C(Cl)Cl>>CC1(C(Cl)Cl)NC=C=CS1  15.8  -16.0
C=C=NC#CC.CC1C=C1P>>C=C1N=C=C(C)[C@@H]2[C@@H](C)[C@]12P  16.2  -57.2
C=NC(=O)CN.OC1=NC1=S>>C=N[C@@]1(CN)O[C@]2(O)N=C2S1  17.4  12.5
N#C/C=N\C=O.O=COC1CN1>>N#C[C@@H]1N=CO[C@H](O[C@H]2CN2)O1  18.4  -12.2
C=C=CC=C=S.NC(F)C=C=O>>C=C1C=CC(=S)[C@@H]([C@H](N)F)C1=O  23.9  -70.6
CSC1=C(O)C1.Clc1cc(Cl)sn1>>CS[C@@]12C[C@]1(O)N1S[C@]2(Cl)C=C1Cl  28.0  -8.8